Isomers, calculated energies in kcal/mol (gas phase, electronic energies; best shapes found; from a machine-learned potential, ±0.5 kcal/mol)

| isomer | energy |
|---|---|
| NN1CCC=C1F | 0.0 |
| N/N=C(\F)C1CC1 | 2.2 |
| N=[N+]1CCC[C-]1F | 14.3 |
| N[N+]1=CCC[C-]1F | 32.9 |

---

| isomer | energy |
|---|---|
| C[C@@H]1C2=NC=CS[C@@H]21 | 0.0 |
| C=CC1=C=NCCS1 | 6.0 |
| CC1C2=C1SCC=N2 | 17.7 |
| C=C/N=C1\C(=S)C1C | 21.0 |

---

| isomer | energy |
|---|---|
| CC1(Br)CNCO1 | 0.0 |
| C[C@@H]1OCN[C@@H]1Br | 4.2 |
| BrCC1CNCO1 | 6.7 |
| C/C(Br)=C/NCO | 10.4 |
| C=C(Br)CNCO | 17.5 |

---

| isomer | energy |
|---|---|
| OC1=CC2=C(CC=C2)C1 | 0.0 |
| C#CC1=C(C)CC(O)=C1 | 22.2 |
| C=C1C=C(O)[C@@H]2C(=C)[C@H]12 | 31.2 |
| C#CC1C=C(O)CC1=C | 32.5 |
| C#C[C@@]12C=C(O)C[C@@H]1C2 | 36.2 |
| C#CC(C=C=O)C(=C)C | 43.0 |